Lowest calculated barriers found (electronic energies, gas phase; products apart; ±0.5 kcal/mol)

O=C(O)N[SiH3]

| product | reaction energy (kcal/mol) | barrier (kcal/mol) |
|---|---|---|
| N=C(O)O[SiH3] | 10 | 22 |
| N[SiH3].O=C=O | 4 | 49 |
| OC(O)=N[SiH3] | 19 | 51 |
| O.O=C=N[SiH3] | 13 | 58 |